Computed reactions, easiest found (gas phase, electronic energies; relative to separate molecules; products apart, ions in contact; closed-shell steps only; from a machine-learned potential)

product, barrier, reaction energy (kJ/mol)

Reactions of C=C(C)C(=C=N)C1=CS1
CC1=C2C(=N)SC2=CC1	116 ± 3	-202 ± 3
CC(C)=C(C#N)C1=CS1	166 ± 3	-105 ± 3  ([1,5] hydrogen shift)

Reactions of CC=C=C(C)P.O[C@@H]1C(=S)[C@H]1F
CC#C[C@](C)(P)S[C@H]1[C@@H](O)[C@@H]1F	52 ± 4	-148 ± 4  (addition)

Reactions of CSC1C=CS1.CSCOSS
CSCOSS[C@@H]1C[C@@H](SC)S1	130 ± 4	-116 ± 4  (addition)
CSCOSS[C@@H]1CS[C@H]1SC	224 ± 4	-121 ± 4  (addition)

Reactions of CC1(Cl)CCNC1
CC1=CNCC1.Cl	206 ± 2	69 ± 2  (loss of hydrogen chloride)
CC1=CCNC1.Cl	222 ± 2	83 ± 2  (loss of hydrogen chloride)
C[C@@H]1CCN[C@@H]1Cl	234 ± 2	-14 ± 2
C[C@@H]1CNC[C@@H]1Cl	266 ± 2	10 ± 2
ClCC1CCNC1	296 ± 2	19 ± 2
C=NCCC(C)Cl	453 ± 2	57 ± 2
C=NCC(C)(C)Cl	459 ± 2	45 ± 2

Reactions of C=CSCN=C=C=S
S=C=C1CC=[S+]C[N-]1	63 ± 9	20 ± 9  (ring closure (ring of 6))
C=NC(=C=S)CC=S	71 ± 9	-75 ± 9  ([3,3] sigmatropic shift)

Reactions of C[C@@H]1[C@]2(C)OCS[C@]12C
C=C1OCSC1(C)CC	303 ± 3	-37 ± 3
C=C1[C@@H](C)[C@@]1(C)SCO	314 ± 3	87 ± 3
C=C1[C@H](C)[C@]1(C)OCS	346 ± 9	127 ± 3

Reactions of C/C=C(/Cl)Br.OC1C=CC1
C=C[C@@](Cl)(Br)[C@H]1C[C@@H](O)C1	130 ± 3	-131 ± 3  (addition)
C=C[C@@](Cl)(Br)[C@H]1CC[C@@H]1O	141 ± 3	-129 ± 3  (addition)

Reactions of N[C@@H]1N[C@H]2C(Cl)=C(S)CN12
N=C/C(Cl)=C(/S)C/N=C/N	187 ± 9	-31 ± 3
N=CN.SC1=C(Cl)C=NC1	188 ± 3	-22 ± 3  (retro-[2+2] cycloaddition)

Reactions of N[C@@]1([C@@]2(Cl)CS2)[SiH2]S1
NC1=C(Cl)CS[SiH2]S1	147 ± 9	-175 ± 2
N/C(=[SiH]/S)C1(Cl)CS1	185 ± 2	42 ± 2
NC1(C(=S)CCl)[SiH2]S1	194 ± 2	-4 ± 2
N=C([SiH2]S)C1(Cl)CS1	202 ± 2	-34 ± 2
Cl.NC1(C2=CS2)[SiH2]S1	222 ± 2	195 ± 2  (loss of hydrogen chloride)

Reactions of C=C(Cl)/N=C\C(=O)CC
C/C(Cl)=N\[C@@H]1C(=O)[C@H]1C	208 ± 3	70 ± 3
C/C=C(/[O-])C=[N+]=C(C)Cl	219 ± 3	159 ± 9  ([1,6] hydrogen shift)

Reactions of C[C@@]12C(=O)[C@H]1C2=C=C=O
CC(=C=O)C=C=C=C=O	104 ± 2	-52 ± 2
C=C1C(=O)C=C1C=C=O	142 ± 2	-154 ± 2

Reactions of C1N=NCS1.CB(O)CSN
C1[N-]NCS1.CB(O)C[S+]=N	156 ± 9	120 ± 9  (hydrogen transfer between molecules)